Calculated relative energies of isomers, kcal/mol (gas phase, electronic energies; best shapes found; ±0.7 kcal/mol)

CNc1[nH]c(S)c(C)c1Cl < CNC1=NC(S)C(C)=C1Cl < C/N=C1/N[C@@H]2S[C@]2(C)[C@H]1Cl < C/N=C1/NC(S)C(C)=C1Cl < CNC1=[NH+]C([S-])C(C)=C1Cl < C/C=C(Cl)/C(=N\C)NC=S < C/N=C1/[NH2+]C([S-])C(C)=C1Cl
0, 1, 6, 8, 14, 16, 34

---

C=C(C1=COC(Cl)C1)C(C)C < C[C@@H]1C[C@]1(C)C1=CO[C@@H](Cl)C1 < CC(C)C1=C2C[C@@H](Cl)O[C@H]2C1
0, 8, 21

---

C[C@@H]1C[C@@H](O)[C@H](F)[C@H](C=O)C1 < CC(CCO)C/C(C=O)=C\F < C[C@@H](/C=C1/[C@@H](F)[C@H]1O)CCO
0, 22, 60

---

C=C(N)C(=O)CC < CC1(N)CCC1=O < CC(=N)C1(O)CC1 < C=C(N)C1(O)CC1
0, 9, 18, 25